Loss of acetaldehyde, calculated reaction energy and barrier (gas phase, no zero-point energy; products apart; closed-shell steps only)

reaction energy, barrier in kcal/mol
CCOC1N=CCO1>>C1=NCCO1.CC=O  5.7 ± 0.6  47.6 ± 0.6
CC(O)CC(N)(F)F>>CC(N)(F)F.CC=O  15.3 ± 0.6  93.7 ± 0.6
C=C[C@H](O[C@@H](C)O)C(=C)C>>C=CC(O)C(=C)C.CC=O  14.8 ± 0.4  47.5 ± 0.4
CCSN(P)C(C)O>>CC=O.CCSNP  12.2 ± 0.6  49.9 ± 0.6
CN[C@](C)(C#CCl)[C@@H](C)O>>CC=O.CNC(C)=C=CCl  3.1 ± 0.7  42.8 ± 0.7
CCOC(=S)C1=C(Br)SCS1>>CC=O.S=CC1=C(Br)SCS1  16.1 ± 0.8  80.3 ± 0.8
CSP[C@H](Br)[C@@H](C)O>>CC=O.CSPCBr  16.4 ± 0.6  91.2 ± 0.6
C=C(OC)C(O)OCC>>CC=O.CO/C(C)=C\O  9.5 ± 0.4  54.5 ± 0.4
CCOC(F)(Cl)C(N)=S>>CC=O.N/C(S)=C(\F)Cl  30.9 ± 0.7  64.5 ± 0.6
CO[C@](C)(F)[C@@H](C)[C@@H](C)O>>CC=O.CCC(C)(F)OC  15.2 ± 0.7  92.7 ± 0.7
CCOC(CC)N=N>>CC/C=N/N.CC=O  3.1 ± 0.6  49.0 ± 0.6
C=COC1(C(=S)Cl)CC1>>CC=O.S=C(Cl)C1=CC1  30.2 ± 0.6  59.1 ± 0.6